Calculated relative energies of isomers, kcal/mol (electronic energies, gas phase; best shapes found; machine-learned potential, ±0.6 kcal/mol)

CC1CC=C(F)CC1  0
FC1=CCCCCC1  6
C=C1[C@H](C)CC[C@@H]1F  7
C=CCCC(F)C=C  26
C=CC[C@@H]1[C@@H](C)[C@H]1F  34